Loss of ethylene, calculated reaction energy (gas phase, no zero-point energy; products apart; closed-shell steps only; ±0.03 eV)

(reaction energy; eV)
CC/C=N\SCC → C=C.CC/C=N\S: 1.24
CCC(C)N=C=C(C)Cl → C/C=N/C=C(/C)Cl.C=C: 0.61
CCC/C=C(/C)NC → C=C.C=CC(C)NC: 1.39
CCSC1=C=COCN(C)S1 → C=C.CN1COC=CC(=S)S1: -0.44
C=CC(C)(C)C(O)SCCC → C=C.C=CC(C)(C)C(O)SC: 1.16
CCC#CC#CBr → C#CC#CBr.C=C: 1.36